Computed reactions and their energies (gas phase, electronic energies; relative to separate molecules; from a machine-learned potential, ±0.7 kcal/mol)

C=COC.O=C(O)CCS

| product | reaction energy (kcal/mol) |
|---|---|
| COC(C)OC(=O)CCS | -19.4 |
| COC(C)SCCC(=O)O | -20.2 |
| COCCOC(=O)CCS | -9.9 |
| COCCSCCC(=O)O | -16.1 |